[R]C=CO with nitrone ([3+2] cycloaddition): computed barriers for 7 substituents R (gas phase, no zero-point energy; relative to separate molecules; lowest routes found; from a machine-learned potential, ±0.6 kcal/mol)

R = mercapto: C=[N+](C)[O-].O/C=C/S → CN1C[C@H](S)[C@@H](O)O1

| R | barrier (kcal/mol) | reaction energy (kcal/mol) |
|---|---|---|
| dimethylamino | 15.0 | -36.6 |
| mercapto | 10.5 | -34.8 |
| methylsulfinyl | 9.4 | -36.3 |
| chloro | 9.6 | -38.8 |
| H | 11.6 | -36.3 |
| methyl | 17.6 | -36.1 |
| hydroxymethyl | 13.2 | -35.9 |